Easiest reactions found, calculated (gas phase, electronic energies; relative to separate molecules; ±1 kcal/mol)

Start: C/N=c1\occ(O)s1.COC(S)CCl

| product | barrier (kcal/mol) | reaction energy (kcal/mol) |
|---|---|---|
| C/N=C1\O[C@@H](S[C@H](CCl)OC)[C@H](O)S1 | 44.7 | -22.8 |